Calculated relative energies of isomers, kcal/mol (electronic energies, gas phase; best shapes found; machine-learned potential, ±0.6 kcal/mol)

| isomer | energy |
|---|---|
| O=CCC(C#CS)CO | 0 |
| O=CC(C#CS)CCO | 2 |
| S=C=CC1CCOOC1 | 41 |
| SC#CC1CCOOC1 | 53 |
| C=CC(C#CS)C[OH+][O-] | 110 |

| isomer | energy |
|---|---|
| C=CC(O/C=C/C=C/CO)OC(F)(F)F | 0 |
| C=CC(OCC=C=CCO)OC(F)(F)F | 15 |
| C=C[C@H](OC/C=C/[C@@H]1CO1)OC(F)(F)F | 16 |

| isomer | energy |
|---|---|
| O=C(O)NC(O)NS | 0 |
| OC(O)=NC(O)NS | 18 |
| OC1NSC(O)(O)N1 | 21 |

| isomer | energy |
|---|---|
| C=C1N=CC=C1N(C)OC | 0 |
| C=C1N=CC=C1[N+](C)(C)[O-] | 16 |
| CON(C)C1=C2CN2C=C1 | 43 |

| isomer | energy |
|---|---|
| CCCCC(=O)CF | 0 |
| CC1(CF)CCCO1 | 0 |
| C=C(CF)OC(C)C | 15 |
| C=C(CF)OCCC | 17 |

| isomer | energy |
|---|---|
| C=C1CCOCC(C)C1=C | 0 |
| C=C(C)C(=C)C(=C)CCO | 6 |
| C=C(CCO)C1=C(C)CC1 | 9 |